Computed reactions, easiest found (gas phase, no zero-point energy; relative to separate molecules; ±0.04 eV)

Reactions of FC(F)=C=C=S.N=CCSCO

| product | reaction energy (eV) | barrier (eV) | kind |
|---|---|---|---|
| OCSCC1NSC#CC1(F)F | 0.01 | 1.08 | [4+2] cycloaddition |